[R]CC(=O)O with phosphaethene (addition): calculated barriers for 6 substituents R (gas phase, no zero-point energy; relative to separate molecules; lowest routes found; ±0.7 kcal/mol)

R = carboxymethyl: C=P.O=C(O)CCC(=O)O → C=POC(O)CCC(=O)O

R,barrier / kcal/mol,reaction energy / kcal/mol
carboxymethyl,45.8,-12.6
trifluoromethoxy,46.1,-14.2
mercapto,46.3,-14.9
oxiranyl,46.6,-10.9
2-oxopropyl,46.8,-9.3
cyclopropyl,46.8,-10.7